[1,3] shift of a group, calculated barrier and reaction energy (gas phase, electronic energies; closed-shell steps only; ±0.02 eV)

(barrier, reaction energy; eV)
CN(C=N)CO>>C/N=C/NCO  3.16  0.21
O=NC1(Cl)OCCC1=O>>O=C1CCOC(Cl)=NO1  1.96  -0.80
C=CSBOCC>>CCOBCC=S  1.42  0.60
CC#CC([SiH3])CC>>CCC=C=C(C)[SiH3]  2.03  -0.07
CCBCC(=O)F>>C=C(F)OBCC  0.68  -0.21